Lowest calculated barriers found (electronic energies, gas phase; products apart; from a machine-learned potential)

reactant: C#CCCC(=O)OC(C=C)C(=O)OC
product: C#CCCC(=O)OC/C=C\C(=O)OC
barrier: 2.03 ± 0.03 eV
reaction energy: -0.09 ± 0.02 eV

reactant: C#CCCC(=O)OC(C=C)C(=O)OC
product: C=C=COC(=C)OC(C=C)C(=O)OC
barrier: 2.78 ± 0.02 eV
reaction energy: 1.79 ± 0.02 eV

reactant: C#CCCC(=O)OC(C=C)C(=O)OC
product: C#CCC[C]O.C=CC(=O)C(=O)OC
barrier: 4.24 ± 0.03 eV
reaction energy: 3.68 ± 0.03 eV

reactant: C=CCC(=O)OC(C#N)C=C
product: C=CCC(=O)OC/C=C/C#N
barrier: 1.93 ± 0.03 eV
reaction energy: -0.27 ± 0.03 eV

reactant: C=CCC(=O)OC(C#N)C=C
product: C=C/C=C1\OC(=N)C(C=C)O1
barrier: 3.38 ± 0.03 eV
reaction energy: 0.55 ± 0.03 eV

reactant: C=CCC(=O)OC(C#N)C=C
product: C=C[C@@H](C#N)O[C@H]1C=CCO1
barrier: 4.06 ± 0.09 eV
reaction energy: 0.68 ± 0.03 eV

reactant: C=CC(OC(=O)CC=O)C(N)=O
product: NC(=O)/C=C/COC(=O)CC=O
barrier: 1.97 ± 0.04 eV
reaction energy: 0.05 ± 0.04 eV

reactant: C=CC(OC(=O)CC=O)C(N)=O
product: C=CC1=C(N)OC(O)(CC=O)O1
barrier: 2.36 ± 0.04 eV
reaction energy: 1.16 ± 0.04 eV

reactant: C=CC(OC(=O)CC=O)C(N)=O
product: C=C[C@@H]1O[C@](O)(CC=O)OC1=N
barrier: 2.59 ± 0.04 eV
reaction energy: 0.88 ± 0.04 eV

reactant: C=CC(OC(=O)CC=O)C(N)=O
product: C/C=C/OC(=O)CC=O.N=C=O
barrier: 2.61 ± 0.04 eV
reaction energy: 0.72 ± 0.04 eV

reactant: C=CC(OC(=O)CC=O)C(N)=O
product: C=C=CC(N)=O.O=CCC(=O)O
barrier: 2.82 ± 0.04 eV
reaction energy: 1.11 ± 0.04 eV

reactant: C=CC(OC(=O)CC=O)C(N)=O
product: NC(=O)C1CCO/C(=C\C=O)O1
barrier: 2.99 ± 0.04 eV
reaction energy: 0.41 ± 0.04 eV

reactant: C=CC(OC(=O)CC=O)C(N)=O
product: C=CC(O)C(=O)NC(=O)CC=O
barrier: 3.08 ± 0.04 eV
reaction energy: 0.46 ± 0.04 eV

reactant: C=CC(OC(=O)CC=O)C(N)=O
product: C=CCOC(=O)CC=O.N=C=O
barrier: 4.01 ± 0.04 eV
reaction energy: 0.83 ± 0.04 eV

reactant: C=CC(OC(C)=O)OC(=O)CC#CC
product: CC#CCC(=O)OC/C=C\OC(C)=O
barrier: 1.84 ± 0.02 eV
reaction energy: 0.10 ± 0.02 eV

reactant: C=CC(OC(C)=O)OC(=O)CC#CC
product: C=C=COC(=O)CC#CC.CC(=O)O
barrier: 2.74 ± 0.02 eV
reaction energy: 1.38 ± 0.02 eV

reactant: C=CC(OC(C)=O)OC(=O)CC#CC
product: C=CC(OC(C)=O)O/C(O)=C\C#CC
barrier: 3.04 ± 0.02 eV
reaction energy: 0.83 ± 0.02 eV

reactant: C=CC(OC(C)=O)OC(=O)CC#CC
product: C=C=O.C=CC(O)OC(=O)CC#CC
barrier: 3.27 ± 0.02 eV
reaction energy: 1.49 ± 0.02 eV

reactant: C#CCC(C=C)OC(=O)CCC(=O)O
product: C#CC[C@@H](C=C)O[C@@]1(O)CCC(=O)O1
barrier: 2.09 ± 0.02 eV
reaction energy: 0.54 ± 0.02 eV

reactant: C#CCC(C=C)OC(=O)CCC(=O)O
product: C=C=C.C=C=COC(=O)CCC(=O)O
barrier: 3.28 ± 0.02 eV
reaction energy: 1.75 ± 0.02 eV

reactant: C#CCC(C=C)OC(=O)CCC(=O)O
product: C#CCC(C=C)OC(=O)CC.O=C=O
barrier: 3.41 ± 0.02 eV
reaction energy: -0.15 ± 0.02 eV

reactant: C=CC(CO)OC(=O)CN
product: C=C[C@@H]1CO[C@](O)(CN)O1
barrier: 1.91 ± 0.03 eV
reaction energy: 0.14 ± 0.03 eV

reactant: C=CC(CO)OC(=O)CN
product: C/C=C/OC(=O)CN.C=O
barrier: 2.15 ± 0.03 eV
reaction energy: 0.88 ± 0.03 eV

reactant: C=CC(CO)OC(=O)CN
product: C=C/C=C\O.NCC(=O)O
barrier: 2.20 ± 0.03 eV
reaction energy: 0.37 ± 0.03 eV

reactant: C=CC(CO)OC(=O)CN
product: O=C1CNCCC(CO)O1
barrier: 2.96 ± 0.03 eV
reaction energy: -0.22 ± 0.03 eV

reactant: C=CC(CO)OC(=O)CN
product: C[C@@H]1OC[C@H]1OC(=O)CN
barrier: 3.14 ± 0.03 eV
reaction energy: 0.25 ± 0.03 eV

reactant: C=CC(CO)OC(=O)CN
product: C=CC(CO)O/C(O)=C\N
barrier: 3.23 ± 0.03 eV
reaction energy: 1.10 ± 0.03 eV

reactant: C=CC(CO)OC(=O)CN
product: NCC(=O)OC1CCOC1
barrier: 3.36 ± 0.03 eV
reaction energy: -0.39 ± 0.03 eV

reactant: C=CC(F)OC(=O)COC
product: COCC(=O)OC/C=C/F
barrier: 1.99 ± 0.03 eV
reaction energy: 0.21 ± 0.03 eV

reactant: C=CC(F)OC(=O)COC
product: C=C=CF.COCC(=O)O
barrier: 2.93 ± 0.03 eV
reaction energy: 1.51 ± 0.03 eV

reactant: C=CC(F)OC(=O)COC
product: COCC(=O)CCC(=O)F
barrier: 3.46 ± 0.03 eV
reaction energy: -0.81 ± 0.03 eV

reactant: C=CC(F)OC(=O)COC
product: C=CC(F)O/C(O)=C/OC
barrier: 3.68 ± 0.03 eV
reaction energy: 1.00 ± 0.03 eV

reactant: C=CC(CCl)OC(=O)CCF
product: O=C(CCF)OC/C=C/CCl
barrier: 1.96 ± 0.03 eV
reaction energy: 0.02 ± 0.03 eV

reactant: C=CC(CCl)OC(=O)CCF
product: O=C(CCF)OC/C=C\CCl
barrier: 2.07 ± 0.03 eV
reaction energy: 0.03 ± 0.03 eV

reactant: C=CC(CCl)OC(=O)CCF
product: C=C/C=C/Cl.O=C(O)CCF
barrier: 2.22 ± 0.03 eV
reaction energy: 0.51 ± 0.03 eV

reactant: C=CC(CCl)OC(=O)CCF
product: C=CC(=O)OC(C=C)CCl.F
barrier: 2.60 ± 0.03 eV
reaction energy: 0.53 ± 0.03 eV

reactant: C=CC(CCl)OC(=O)CCF
product: C[C@@H]1O/C(=C\CF)O[C@@H]1CCl
barrier: 2.69 ± 0.03 eV
reaction energy: 0.44 ± 0.03 eV

reactant: C=CC(CCl)OC(=O)CCF
product: C=C=CCCl.O=C(O)CCF
barrier: 2.72 ± 0.03 eV
reaction energy: 1.13 ± 0.03 eV

reactant: C=CC(CCl)OC(=O)CCF
product: C=CCC(Cl)OC(=O)CCF
barrier: 3.16 ± 0.03 eV
reaction energy: -0.04 ± 0.03 eV

reactant: C=CC(CCl)OC(=O)CCF
product: FC/C=C1/OCCC(CCl)O1
barrier: 3.20 ± 0.03 eV
reaction energy: 0.65 ± 0.03 eV

reactant: C=CC(CCl)OC(=O)CCF
product: O=C(CCl)CCC(=O)CCF
barrier: 3.22 ± 0.03 eV
reaction energy: -0.27 ± 0.03 eV